Computed barriers for different R in [R]C(C)[OH2+] (loss of methane) (electronic energies, gas phase; products in contact; closed-shell steps only; lowest routes found)

R = 4-fluorophenyl: CC([OH2+])c1ccc(F)cc1 → C.[OH+]=Cc1ccc(F)cc1

R,barrier / kcal/mol,reaction energy / kcal/mol
tert-butyl,53.6 ± 0.3,9.0 ± 0.3
ethyl,54.4 ± 0.2,13.2 ± 0.2
isopropyl,54.5 ± 0.2,10.1 ± 0.2
4-chlorophenyl,55.1 ± 0.7,1.2 ± 0.7
4-methylphenyl,55.4 ± 0.4,-1.0 ± 0.4
cyclopropyl,55.8 ± 0.2,4.5 ± 0.2
4-fluorophenyl,56.1 ± 0.7,1.3 ± 0.7
allyl,59.2 ± 0.3,15.5 ± 0.2